Computed reactant, transition state and product (electronic energies, gas phase; machine-learned potential, ±0.6 kcal/mol)

BCC(CCC)CNO → BCC(C=N)CCC.O (loss of water)

Reactant (Å):
B -0.099 -1.197 -2.209
C -0.915 -0.171 -1.372
C -0.866 -0.381 0.146
C 0.499 0.032 0.693
C 1.661 -0.774 0.129
C 2.999 -0.345 0.716
C -2.005 0.295 0.923
N -1.922 1.727 1.181
O -1.821 2.421 -0.079
H 0.429 -0.896 -3.236
H -0.062 -2.342 -1.867
H -0.704 0.868 -1.620
H -1.949 -0.345 -1.717
H -0.987 -1.454 0.332
H 0.669 1.090 0.471
H 0.505 -0.070 1.784
H 1.707 -0.651 -0.961
H 1.494 -1.837 0.317
H 3.193 0.708 0.508
H 3.822 -0.926 0.305
H 3.002 -0.476 1.798
H -2.064 -0.152 1.919
H -2.958 0.106 0.426
H -1.028 1.919 1.621
H -2.535 3.059 -0.015

Transition state (Å), 59 kcal/mol above it:
B 0.219 -0.847 -2.147
C -0.571 0.169 -1.269
C -0.703 -0.227 0.203
C 0.637 -0.051 0.922
C 1.771 -0.871 0.326
C 3.096 -0.627 1.035
C -1.790 0.548 0.943
N -1.910 1.905 0.824
O -3.491 1.485 -0.404
H 0.910 -0.491 -3.051
H 0.069 -2.017 -1.970
H -0.177 1.184 -1.368
H -1.576 0.196 -1.720
H -0.980 -1.284 0.251
H 0.907 1.011 0.900
H 0.521 -0.317 1.976
H 1.900 -0.616 -0.735
H 1.515 -1.932 0.364
H 3.377 0.424 0.975
H 3.900 -1.216 0.595
H 3.023 -0.893 2.091
H -1.993 0.207 1.958
H -2.851 0.396 0.327
H -1.444 2.216 -0.030
H -4.295 1.858 -0.806

Product (Å), at -33 kcal/mol:
B 0.439 -0.564 -2.084
C -0.354 0.411 -1.164
C -0.504 -0.057 0.282
C 0.833 0.001 1.030
C 1.913 -0.874 0.412
C 3.222 -0.813 1.187
C -1.542 0.705 1.064
N -2.220 1.713 0.690
O -4.266 0.665 -1.090
H 1.177 -0.170 -2.932
H 0.239 -1.737 -1.997
H 0.025 1.436 -1.199
H -1.353 0.430 -1.633
H -0.834 -1.103 0.278
H 1.176 1.040 1.060
H 0.681 -0.306 2.069
H 2.110 -0.551 -0.619
H 1.559 -1.905 0.356
H 3.605 0.206 1.227
H 3.984 -1.441 0.728
H 3.077 -1.157 2.211
H -1.724 0.334 2.074
H -4.034 1.083 -0.254
H -1.964 1.969 -0.264
H -5.183 0.894 -1.240

Changing bonds at start, saddle and product (Å; atoms numbered as listed): C7–H23 1.09, 1.24, 2.84; N8–O9 1.44, 2.05, 2.91; O9–H23 2.63, 1.46, 0.96